Easiest reactions found, calculated (gas phase, electronic energies; reactants and products apart; closed-shell steps only; from a machine-learned potential)

product, reaction energy, barrier (kJ/mol)

# CC#CC(=C=C(O)F)CC
C/C=C1C(CC)=C\1C(=O)F	-66 ± 3	129 ± 3
CC#C/C(=C/C(=O)F)CC	-182 ± 3	164 ± 3  ([1,3] hydrogen shift)
CC#CC(=C=C=O)CC.F	+4 ± 3	185 ± 3  (loss of hydrogen fluoride)
C=CC1=C(CC)C/1=C(\O)F	+30 ± 3	351 ± 3

* * *

# C=NC1=CC[SiH2]OC1N=O
O=N[C@H]1O[SiH2]C[C@H]2CN=C21	+32 ± 3	155 ± 3  (ring closure (ring of 4))
O=N[C@H]1O[SiH2]C[C@@H]2CN=C21	+28 ± 3	164 ± 3  (ring closure (ring of 4))
C/N=C1/[C@H](N=O)O[Si@@H]2C[C@H]12	+68 ± 3	280 ± 3
C/N=C1/[C@@H](N=O)O[Si@@H]2C[C@H]12	+73 ± 3	290 ± 3
C/N=C1\C=C[SiH2]OC1N=O	-7 ± 3	308 ± 3  ([1,5] hydrogen shift)
C=N[C-]1C=C[SiH2][OH+]C1N=O	+258 ± 3	309 ± 3  (hydrogen shift)

* * *

# CCC1(C(S)Cl)CCC1
CCC1(C=S)CCC1.Cl	+61 ± 3	161 ± 3  (loss of hydrogen chloride)
CCC/C(CC)=C(/S)Cl	-25 ± 3	270 ± 3
CCC[C@]1(CC)S[C@@H]1Cl	-37 ± 3	293 ± 3
CCC1CCC1.S=CCl	+101 ± 3	336 ± 3

* * *

# C=C/N=C/NC.N#CN1CCN1
C=CN(CNC)C1CNN1C#N	-33 ± 4	306 ± 9  (addition)

* * *

# C=CC(O)C#N.CC[SiH2]C=S
CC[SiH2]CSC/C=C(\O)C#N	-143 ± 3	63 ± 3  (addition)
CC[SiH2]C(S)C/C=C(/O)C#N	-132 ± 3	64 ± 3  (addition)
C=CC(O)/C=N/S/C=[SiH]\CC	+52 ± 3	148 ± 3  (addition)
C=CC(C#N)O[SiH2]CC.C=S	-89 ± 3	180 ± 3

* * *

# CN=C=C(N)CCO
C=C(N)/C=N/C.C=O	+1 ± 2	128 ± 2  (loss of formaldehyde)
C=C(N)/C=N\C.C=O	+43 ± 2	149 ± 2  (loss of formaldehyde)

* * *

# COCN1CC1C(C)=S
CO/C=N/C/C=C(/C)S	-91 ± 3	115 ± 3
C=NC/C=C(/C)SOC	+8 ± 3	255 ± 3

* * *

# C=C=C1C/C1=C\C
C=C=C=C(C)C=C	-87 ± 1	217 ± 9
C=C=CCC#CC	-51 ± 1	268 ± 9
C=C=C=C/C=C/C	-86 ± 1	285 ± 8

* * *

# CC[C@H]1C[C@@H]2[C@H](N)[C@H]12
CCC1CC=C(N)C1	-143 ± 2	215 ± 9
CCC1C=C(N)CC1	-143 ± 2	218 ± 9

* * *

# ClC#C/C(Cl)=C1\CN1
CN=C=C(Cl)C#CCl	-40 ± 2	222 ± 2
ClC#C[C@]1(Cl)[C@@H]2CN21	+38 ± 2	269 ± 2
ClC(Cl)=C=C=C1CN1	+23 ± 2	270 ± 3  ([1,3] shift of a group)
ClC=C=C(Cl)C1=CN1	+113 ± 2	276 ± 2  ([1,5] hydrogen shift)
ClC=C=C(Cl)C1=NC1	-32 ± 2	291 ± 2  ([1,5] hydrogen shift)

* * *

# CCB(C=O)OC
CCBOC.[C-]#[O+]	-2 ± 2	106 ± 2  (loss of carbon monoxide)
C=C.COBC=O	+145 ± 2	189 ± 2  (loss of ethylene)
CCC1OB1OC	-37 ± 2	261 ± 2
CCB1OC1OC	+85 ± 2	274 ± 2

* * *

# C/C=C\N1CC(OC)C1
C=C/C=N/CC(C)OC	-62 ± 3	234 ± 3
C/C=C\[NH+]1C[C-](OC)C1	+294 ± 3	336 ± 3  (hydrogen shift)